Hydrogen shift, calculated barrier and reaction energy (gas phase, electronic energies; closed-shell steps only; from a machine-learned potential)

(barrier, reaction energy; kJ/mol)
SC1CCCNN1 → SC1CC[CH-]N[NH2+]1: 318 ± 2, 310 ± 2
O=S(=O)(O)Cc1cccs1 → O=S(=O)([O-])CC1=CCC=[S+]1: 235 ± 3, 175 ± 3
C[Si](C)(Cl)Cc1ccc(N)cc1 → C[Si](C)(Cl)CC1=CCC(=N)C=C1: 341 ± 4, 114 ± 4
CC(C)(C)C1CONC1=O → CC(C)(C)C1=C([O-])N[OH+]C1: 320 ± 3, 294 ± 3
ClCN1COP2CN12 → ClC[NH+]1COP2[CH-]N12: 278 ± 2, 268 ± 2
SC1CCCNN1 → S[C-]1CCC[NH2+]N1: 289 ± 2, 269 ± 2
CB1NCCC1(N)Cl → C[BH-]1[NH+]=CCC1(N)Cl: 295 ± 2, 130 ± 2
C=C1CNC(C)(CBr)N1 → C=C1C[NH2+]C(C)(CBr)[N-]1: 258 ± 3, 150 ± 3
CSC1CONC1=O → CSC1=C([O-])N[OH+]C1: 317 ± 2, 276 ± 2
C[C@]12CCN[C@@]1(Cl)C2 → C[C@]12[CH-]C[NH2+][C@@]1(Cl)C2: 328 ± 2, 299 ± 2
CO[SiH2][C@H]1SN=C[C@H]1C → CO[SiH2]C1[SH+][N-]C=C1C: 223 ± 3, 167 ± 3
Cc1np(O)ccc1=S → C=C1N=P(O)=CC=C1S: 224 ± 9, 135 ± 3